Addition, calculated (gas phase, electronic energies; relative to separate molecules; closed-shell steps only; from a machine-learned potential, ±0.8 kcal/mol)

barrier, reaction energy in kcal/mol
- CC#CCN=N.CC(Cl)SC#N → CC(=C=CN=N)C(=N)SC(C)Cl: 35, -18
- CC1=NC1CCl.FCC#CBr → C[C@@]1(C(Br)=C=CF)N[C@H]1CCl: 26, -35
- COCC(C)C.O/C=C/P → COC[C@@H](C)C[C@@H](O)CP: 84, -22
- CCC(Cl)=C=O.OCSC(O)F → CC/C(Cl)=C(/O)OC(F)SCO: 38, -16